Computed reactions, easiest found (gas phase, no zero-point energy; products apart; closed-shell steps only; ±1.8 kJ/mol)

# CCC(N)(CC)[SiH2]C

| product | barrier (kJ/mol) | reaction energy (kJ/mol) |
|---|---|---|
| CCC([NH3+])(CC)[SiH-]C | 245 | +212 |
| C/C=C(/CC)[SiH2]C.N | 321 | +44 |
| CC[C@@]1(N)CC[Si@@H]1C.[H][H] | 352 | +114 |
| CC.CCC(=N)[SiH2]C | 419 | +64 |


# C#CC(O)(Cl)Cl

| product | barrier (kJ/mol) | reaction energy (kJ/mol) |
|---|---|---|
| C#CC(=O)Cl.Cl | 136 | -20 |
| OC(Cl)=C=CCl | 187 | -21 |
| C=C1OC1(Cl)Cl | 276 | +10 |
| OC=C=C(Cl)Cl | 291 | -17 |
| C#C.O=C(Cl)Cl | 334 | +4 |